Reactions found by calculation (gas phase, electronic energies; products apart; ±0.6 kcal/mol)

C[C:1](N)([NH2:2])[C:3](=O)C=[O:4]>>C[C:1](N)=[NH:2].O=[C:3]=C[OH:4]
broken C1-C3, N2-H5; formed O4-H5
Ea = 41 kcal/mol   ΔE 32 kcal/mol

CC(N)(C(=O)[CH:2]=[O:3])[NH2:1]>>C[C@@]1(N)C(=O)[C@@H:2]([OH:3])[NH:1]1
broken N1-H4; formed N1-C2, O3-H4
Ea = 49 kcal/mol   ΔE 10 kcal/mol

CC([NH2:1])([NH2:2])[C:3](C=O)=[O:4]>>C[C@@]1([NH2:2])[NH:1][C@:3]1(C=O)[OH:4]
broken N1-H5, N2-H6; formed N1-C3, N2-H5, O4-H6
Ea = 52 kcal/mol   ΔE 12 kcal/mol

CC(N)(N)[C:1](=[O:2])[CH:3]=O>>CC(N)(N)[C:1][OH:2].[O+]#[C-:3]
broken C1-C3, C3-H4; formed O2-H4
Ea = 64 kcal/mol   ΔE 47 kcal/mol